Calculated relative energies of isomers, kcal/mol (electronic energies, gas phase; best shapes found; machine-learned potential)

| isomer | energy |
|---|---|
| CN1[S+]=CC=[BH-]C1SCN | 0.0 |
| C[N+]1(CN)SC=C[BH-]2SC21 | 6.0 ± 0.7 |
| C=NC(SCN)[BH-]1CC=[S+]1 | 9.7 ± 0.7 |

| isomer | energy |
|---|---|
| [SiH3]CC1CC[SiH2]C1 | 0.0 |
| C[C@@H]1[SiH2]C[C@H]1C[SiH3] | 16.6 ± 0.5 |
| CC=C(C[SiH3])C[SiH3] | 18.6 ± 0.5 |
| C=CC(C[SiH3])C[SiH3] | 24.4 ± 0.5 |

| isomer | energy |
|---|---|
| CC1(C)C=COC1O | 0.0 |
| CC(C)(O)/C=C/C=O | 2.1 ± 0.3 |
| CC1(C)O[C@@H]2C[C@H]1O2 | 20.8 ± 0.3 |
| CC(C)(O)C1C=CO1 | 26.8 ± 0.3 |

| isomer | energy |
|---|---|
| O=C(S)CC(Br)C(=O)O | 0.0 |
| O=C(O)C(Br)CC(O)=S | 3.1 ± 0.6 |
| O=C1O[C@@](O)(S)C[C@H]1Br | 8.3 ± 0.6 |